Computed reactant, transition state and product (gas phase, electronic energies; ±0.6 kcal/mol)

CO[SiH]1C=C1CCl → C=C=C[SiH](Cl)OC

14
reactant, positions in Å
C -0.391 0.670 -2.732
O -0.067 1.006 -1.392
Si -0.732 0.290 -0.093
C -0.421 0.875 1.560
C 0.227 -0.287 1.299
C 1.157 -1.137 2.079
Cl 1.693 -2.576 1.164
H -1.393 0.244 -2.808
H -0.347 1.576 -3.331
H 0.329 -0.050 -3.119
H -1.989 -0.344 -0.517
H -0.449 1.535 2.417
H 0.677 -1.504 2.982
H 2.055 -0.590 2.353

14
transition state, 31.8 kcal/mol above the reactant
C 0.102 0.264 -2.424
O -0.069 1.014 -1.219
Si -0.814 0.460 0.089
C -0.635 1.326 1.625
C 0.089 0.211 1.751
C 0.852 -0.915 1.893
Cl 0.729 -2.067 -0.059
H -0.635 -0.534 -2.504
H -0.014 0.953 -3.256
H 1.095 -0.177 -2.431
H -1.975 -0.376 -0.193
H -0.768 2.142 2.322
H 0.469 -1.746 2.465
H 1.925 -0.848 1.802

14
product, -45.7 kcal/mol relative to the reactant
C -0.331 0.622 -2.856
O -0.135 0.848 -1.468
Si -0.534 -0.238 -0.334
C -0.195 0.533 1.298
C 0.497 -0.070 2.232
C 1.189 -0.701 3.141
Cl 0.564 -1.951 -0.541
H -1.336 0.244 -3.057
H -0.201 1.569 -3.369
H 0.399 -0.094 -3.232
H -1.940 -0.641 -0.507
H -0.592 1.523 1.504
H 0.700 -1.349 3.853
H 2.263 -0.587 3.197

Changing bonds at start, saddle and product (Å; atoms numbered as listed): Si3–C5 1.79, 1.91, 2.77; C6–Cl7 1.79, 2.27, 3.94; Si3–Cl7 3.96, 2.96, 2.05


COC(=N)/C=C(/C)CS → COC1=CC(C)(CS)N1 (ring closure (ring of 4))

20
reactant, positions in Å
C -0.851 3.345 0.359
O -1.231 1.999 0.130
C -0.245 1.065 0.201
N 0.989 1.275 0.442
C -0.821 -0.267 -0.007
C -0.157 -1.381 -0.354
C -0.874 -2.690 -0.470
C 1.314 -1.436 -0.631
S 2.258 -1.876 0.863
H -1.758 3.930 0.266
H -0.437 3.468 1.361
H -0.124 3.680 -0.381
H 1.200 2.261 0.561
H -1.890 -0.321 0.146
H -0.379 -3.435 0.156
H -1.915 -2.611 -0.164
H -0.836 -3.055 -1.498
H 1.526 -2.226 -1.350
H 1.698 -0.492 -1.001
H 2.077 -0.678 1.435

20
transition state, 52.6 kcal/mol above the reactant
C -0.637 3.205 0.428
O -1.129 2.187 -0.438
C -0.724 0.937 -0.171
N 0.251 0.595 0.707
C -1.228 -0.225 -0.706
C -0.198 -1.129 -0.281
C -0.533 -2.374 0.476
C 1.101 -1.166 -1.047
S 2.564 -1.650 -0.090
H -1.287 4.062 0.288
H -0.668 2.872 1.466
H 0.383 3.481 0.163
H 1.047 1.243 0.701
H -2.246 -0.472 -0.961
H 0.150 -2.483 1.318
H -1.554 -2.347 0.844
H -0.388 -3.251 -0.159
H 1.010 -1.945 -1.810
H 1.262 -0.220 -1.556
H 2.365 -0.767 0.896

20
product, +26.8 kcal/mol relative to the reactant
C -0.929 2.980 0.691
O -1.488 2.093 -0.275
C -0.933 0.880 -0.315
N 0.067 0.389 0.570
C -1.137 -0.238 -1.028
C -0.019 -0.899 -0.236
C -0.422 -2.077 0.620
C 1.237 -1.127 -1.062
S 2.730 -1.580 -0.126
H -1.567 3.857 0.695
H -0.918 2.519 1.677
H 0.082 3.272 0.409
H 0.967 0.858 0.497
H -1.881 -0.592 -1.718
H 0.389 -2.381 1.279
H -1.290 -1.812 1.218
H -0.683 -2.923 -0.019
H 1.079 -1.965 -1.740
H 1.437 -0.243 -1.667
H 2.820 -0.457 0.594

Bond lengths, start to saddle to product (Å; atoms in order): N4–C6 3.00, 2.04, 1.52